Isomers by computed energy, kcal/mol (electronic energies, gas phase; best shapes found; ±0.6 kcal/mol)

ClC1=CC=CC(Cl)N1 < ClC1=CCCC(Cl)=N1 < ClC1=CCC=C(Cl)N1 < ClC1=CCC(Cl)C=N1 < ClCC1C=NC(Cl)=C1 < ClC1=N[C@@H](Cl)[C@H]2C[C@@H]12 < ClC1=CC[C@@H]2[C@H](Cl)N12
0.0, 4.1, 6.7, 8.9, 9.5, 14.1, 29.6

CCC(C)(S)C(=O)O < CCOC(=O)C(C)S < CCO/C(O)=C(/C)S < CC[SH+]/C(C)=C(\[O-])O
0.0, 8.6, 35.1, 43.1

C[C@@H]1CO[C@@H](F)C(=O)O1 < C/C=C/OC(F)C(=O)O < C=CCOC(F)C(=O)O
0.0, 9.3, 10.8

C=N/N=C/CP < CN/N=C/C=P < C/N=N\C=C\P < CN1N=CC1P
0.0, 2.0, 16.2, 17.4

C=CN(C)/C(C)=N/C=S < C=CN(C)C(=C)/N=C\S < C=C1[N-]C(S)CC=[N+]1C
0.0, 13.3, 31.7

C/C(=N\O)C(C)(C)S < CC(N=O)C(C)(C)S < CC1[NH+]([O-])SC1(C)C
0.0, 18.5, 32.3

CC1(C)CCCC1(Cl)Br < C=CC(C)(Br)C(C)(C)Cl < C=CC(C)(C)C(C)(Cl)Br < CC1(C)[C@@H](CBr)[C@]1(C)Cl
0.0, 13.9, 17.8, 20.1

C=N/C(CCC=O)=N/O < C=N/C(CCC=O)=N\O < ON1C2=NCOC1CC2 < [O-][NH+]1C2=NCOC1CC2
0.0, 1.3, 23.7, 45.1

C[BH2-][OH+]CON=O < C[BH2-][OH+]C[N+](=O)[O-] < ON1C[OH+][BH2-]CO1 < C[BH2-][OH+]/C=[N+](\[O-])O
0.0, 2.4, 6.6, 16.8

FC[C@@]12CC[C@@H](C=C1Cl)C2 < C=C1CCC=CC1(Cl)CF < FC[C@@]12CC=C[C@@H]1C[C@H]2Cl < C=C(Cl)C1(CF)C=CCC1 < C[C@@]1(Cl)[C@H]2C=CC[C@]21CF
0.0, 4.5, 8.2, 8.8, 13.5